Retro-[2+2] cycloaddition, calculated (electronic energies, gas phase; products apart; closed-shell steps only; machine-learned potential)

barrier, reaction energy in kcal/mol
O=C(O)SC1CNO1 | C=N.O=CSC(=O)O | 37.3 ± 2.1 | -32.8 ± 0.6
C[C@]1(N)O[C@@H]2CCN21 | C1=NCC1.CC(N)=O | 40.1 ± 0.6 | -11.5 ± 0.6
COC(=O)N(C)C1(C)CCS1 | C=C.COC(=O)N(C)C(C)=S | 66.4 ± 0.8 | 18.9 ± 0.8
C=C1SCC1CC | C=C=S.C=CCC | 79.2 ± 2.1 | 29.6 ± 0.5
CO/C(C)=C1\NCO1 | C=O.COC(C)=C=N | 50.5 ± 0.6 | 14.8 ± 0.6
C=C(C)C1(CCC)OCS1 | C=C(C)C(=O)CCC.C=S | 39.2 ± 0.8 | 5.5 ± 0.7